Computed reactions and their energies (electronic energies, gas phase; reactants and products apart; closed-shell steps only)

From CCC1=C(C(C)=S)S1

| product | reaction energy (kcal/mol) | kind |
|---|---|---|
| CCC1=C([S-])C(C)=[S+]1 | +16.8 ± 2.2 | [1,4] shift of a group |
| C/C=C1\S\C1=C(/C)S | -7.6 ± 0.6 | [1,5] hydrogen shift |
| CCC(=C=S)C(C)=S | -25.6 ± 0.6 |  |
| CC=C=C(S)C(C)=S | -10.6 ± 0.6 |  |
| C/C(S)=C1\SC12CC2 | +3.1 ± 0.6 |  |
| C=C1S/C1=C(\C)SC | -4.0 ± 0.6 | [1,5] shift of a group |

From C=NCC(=N)F.N=C1NC(O)O1

| product | reaction energy (kcal/mol) | kind |
|---|---|---|
| C=NCC(=N)F.N=C(O)NC=O | -24.2 ± 0.8 |  |

From N#C[C@]1(N=S)N[C@@H]1O

| product | reaction energy (kcal/mol) | kind |
|---|---|---|
| N#CC(=N/[S-])/[NH+]=C\O | -19.7 ± 2.1 | ring opening |
| N#CC(=N\[S-])/[NH+]=C/O | -6.8 ± 2.1 | ring opening |

From CC#CNC#N.O=C=C1CCS1

| product | reaction energy (kcal/mol) | kind |
|---|---|---|
| CC(=C=NC#N)C(=O)C1CCS1 | -51.9 ± 0.8 | addition |

From CC1=CC(O)CS1

| product | reaction energy (kcal/mol) | kind |
|---|---|---|
| Cc1cccs1.O | -4.9 ± 0.5 | loss of water |
| C=C(C)SCC=O | +13.1 ± 0.5 |  |
| CC1(O)C=CCS1 | +0.6 ± 0.5 | [1,3] shift of a group |
| CC(=S)[C@H]1C[C@H]1O | +22.7 ± 0.5 | [1,3] shift of a group |
| CC(=S)/C=C(\C)O | +8.5 ± 0.5 |  |
| C[C@H]1SC[C@@H]2O[C@H]12 | +15.3 ± 0.5 |  |
| C=C(O)CC(C)=S | +14.6 ± 0.5 |  |
| CS/C(C)=C\C=O | +10.2 ± 0.5 |  |

From C[C@]1([SiH3])NC(=O)[C@@H]1F

| product | reaction energy (kcal/mol) | kind |
|---|---|---|
| C/C([SiH3])=C\F.N=C=O | +1.3 ± 0.6 | retro-[2+2] cycloaddition |
| CC(=N)[SiH3].O=C=CF | +47.7 ± 0.6 | retro-[2+2] cycloaddition |
| C[C@]1([SiH2-])[NH2+]C(=O)[C@@H]1F | +58.0 ± 0.6 | [1,3] hydrogen shift |